Isomers by computed energy, kcal/mol (electronic energies, gas phase; best shapes found; from a machine-learned potential, ±0.6 kcal/mol)

CC1=NC(=O)CN1C=O  0.0
CC1=NC(=O)CN=CO1  24.6
C/C=N/C(=O)/C=N\C=O  35.3
CC1=NC(O)=CN=CO1  36.5

---

C=CNC1=C(P)C(=S)OC1  0.0
O/C=C1/NCCPC1=C=S  16.6
C=CN/C(C=O)=C(\P)C=S  18.5
C/C=N/C(=C/O)C(P)=C=S  28.7
C=CN/C(=C/O)C(P)=C=S  33.6

---

CC(Cl)C1=NCC(N)=C1  0.0
CC(Cl)C1=NCC(=N)C1  4.6
C/C(=N\CC#N)C(C)Cl  8.9
C/N=C(\CC#N)C(C)Cl  10.2
C/C(Cl)=C1/CC(=N)CN1  11.1
C/C(Cl)=C1/CC2(N)CN12  44.6

---

N=C1SC1=N  0.0
N=C=C1NS1  34.2
N=C=C=[NH+][S-]  35.5

---

CSN(C)C(N)=O  0.0
CSN(C)C(=N)O  17.0
CO/C(N)=N/SC  18.9
C/N=C(\N)OSC  27.8

---

CC1(F)CCOC1=O  0.0
C=CC(C)(F)C(=O)O  8.8
CC(F)(C=O)CC=O  19.8